Calculated reactions, lowest barriers found (electronic energies, gas phase; products apart; closed-shell steps only; from a machine-learned potential)

{
  "reactant": "CC[SiH2]N1NCN=C1C",
  "reactions_kcal_mol": [
    {
      "product": "CC[SiH-]N1[NH2+]CN=C1C",
      "barrier": 55.6,
      "reaction_energy": 49.4,
      "error": 0.6,
      "type": "[1,3] hydrogen shift"
    },
    {
      "product": "CC[SiH2]N1[N-]C[NH+]=C1C",
      "barrier": 61.8,
      "reaction_energy": 28.3,
      "error": 0.6,
      "type": "hydrogen shift"
    },
    {
      "product": "CC[SiH3].Cc1nc[nH]n1",
      "barrier": 63.9,
      "reaction_energy": 6.8,
      "error": 0.6
    },
    {
      "product": "CC[SiH2]/N=C(C)/N=C\\N",
      "barrier": 69.1,
      "reaction_energy": -20.2,
      "error": 0.6
    },
    {
      "product": "C/C=N/CN/N=[SiH]/CC",
      "barrier": 77.4,
      "reaction_energy": 44.4,
      "error": 0.7
    },
    {
      "product": "C=C1[N-]CN[NH+]1[SiH2]CC",
      "barrier": 79.9,
      "reaction_energy": 54.3,
      "error": 0.6,
      "type": "[1,3] hydrogen shift"
    }
  ]
}


{
  "reactant": "B/C(=C/C)OC",
  "reactions_kcal_mol": [
    {
      "product": "[BH3-]/C(=C/C)[O+]=C",
      "barrier": 53.8,
      "reaction_energy": 48.8,
      "error": 0.4,
      "type": "[1,4] hydrogen shift"
    },
    {
      "product": "[BH2-]=C(CC)[O+]=C",
      "barrier": 75.4,
      "reaction_energy": 33.5,
      "error": 0.5,
      "type": "[1,4] hydrogen shift"
    },
    {
      "product": "CC(C)C1=[O+][BH2-]1",
      "barrier": 77.0,
      "reaction_energy": -12.9,
      "error": 0.5
    }
  ]
}


{
  "reactant": "CCC1(Cl)C=C(C)CC1",
  "reactions_kcal_mol": [
    {
      "product": "CCC1=CC(C)=CC1.Cl",
      "barrier": 32.5,
      "reaction_energy": 16.8,
      "error": 0.7,
      "type": "loss of hydrogen chloride"
    },
    {
      "product": "C/C=C1/C=C(C)CC1.Cl",
      "barrier": 35.2,
      "reaction_energy": 16.2,
      "error": 0.7,
      "type": "loss of hydrogen chloride"
    },
    {
      "product": "CCC1=CCC(C)=C1.Cl",
      "barrier": 36.0,
      "reaction_energy": 17.0,
      "error": 0.7,
      "type": "loss of hydrogen chloride"
    },
    {
      "product": "C[C@@]12CC[C@@](Cl)(CC1)C2",
      "barrier": 109.1,
      "reaction_energy": -9.2,
      "error": 0.6
    }
  ]
}


{
  "reactant": "C=C(C)C1=C(O)PC1=O",
  "reactions_kcal_mol": [
    {
      "product": "C=C(C)C(=C=O)C(O)=P",
      "barrier": 16.4,
      "reaction_energy": 10.9,
      "error": 0.6,
      "type": "ring opening"
    },
    {
      "product": "C=C(C)C(=C=O)C(=O)P",
      "barrier": 45.0,
      "reaction_energy": 2.5,
      "error": 0.6
    },
    {
      "product": "C=C(C)C1=C(O)P=C1O",
      "barrier": 69.6,
      "reaction_energy": 28.1,
      "error": 0.7,
      "type": "[1,5] hydrogen shift"
    }
  ]
}


{
  "reactant": "CCC1C(=O)P1B(C)C",
  "reactions_kcal_mol": [
    {
      "product": "CC/C=P/B(C)C.[C-]#[O+]",
      "barrier": 24.9,
      "reaction_energy": 0.6,
      "error": 0.6,
      "type": "retro-[2+1] cycloaddition"
    },
    {
      "product": "CCC(=C=O)PB(C)C",
      "barrier": 34.0,
      "reaction_energy": -9.2,
      "error": 0.6
    },
    {
      "product": "CCC(P=C=O)B(C)C",
      "barrier": 41.8,
      "reaction_energy": -18.4,
      "error": 0.6
    },
    {
      "product": "CCC1=P[B-](C)(C)[O+]=C1",
      "barrier": 49.9,
      "reaction_energy": -25.5,
      "error": 0.6
    }
  ]
}


{
  "reactant": "COC(S)N=S",
  "reactions_kcal_mol": [
    {
      "product": "COC([S-])[NH+]=S",
      "barrier": 24.0,
      "reaction_energy": 4.3,
      "error": 2.0,
      "type": "[1,3] hydrogen shift"
    },
    {
      "product": "C=O.S/C=N/S",
      "barrier": 29.9,
      "reaction_energy": -7.5,
      "error": 2.0,
      "type": "loss of formaldehyde"
    },
    {
      "product": "COC1SN1S",
      "barrier": 31.4,
      "reaction_energy": 0.4,
      "error": 2.0
    },
    {
      "product": "COS/N=C/S",
      "barrier": 42.9,
      "reaction_energy": -14.4,
      "error": 2.0,
      "type": "[1,3] shift of a group"
    }
  ]
}


{
  "reactant": "C=C(C)ONC=N",
  "reactions_kcal_mol": [
    {
      "product": "CC(=O)CNC=N",
      "barrier": 29.7,
      "reaction_energy": -53.3,
      "error": 0.5,
      "type": "[3,3] sigmatropic shift"
    },
    {
      "product": "C=C=C.N=CNO",
      "barrier": 78.0,
      "reaction_energy": 32.2,
      "error": 0.5
    }
  ]
}


{
  "reactant": "CC1CN1C#CCl",
  "reactions_kcal_mol": [
    {
      "product": "C=CCN=C=CCl",
      "barrier": 28.6,
      "reaction_energy": -24.7,
      "error": 0.5
    },
    {
      "product": "C=C(C)N=C=CCl",
      "barrier": 75.0,
      "reaction_energy": -30.1,
      "error": 2.1
    }
  ]
}